Computed reactions and their energies (gas phase, electronic energies; relative to separate molecules; from a machine-learned potential, ±3 kJ/mol)

product, reaction energy (kJ/mol)

# Br.Cc1ccc(CBr)cc1
C[C@@]1(Br)C=C[C@@H](CBr)C=C1	57  (addition)
C[C@@H]1C=C[C@](Br)(CBr)C=C1	57  (addition)
CC1=CCC(Br)(CBr)C=C1	46  (addition)
CC1=CC=C(CBr)C(Br)C1	33  (addition)
CC1(Br)C=CC(CBr)=CC1	45  (addition)
CC1=CC=C(CBr)CC1Br	34  (addition)
CC1=C[C@H](Br)[C@@H](CBr)C=C1	49  (addition)
C[C@H]1C=CC(CBr)=C[C@@H]1Br	51  (addition)